Computed reactant, transition state and product (gas phase, electronic energies; machine-learned potential, ±2 kJ/mol)

CC(C)(N)C#CP → CC(C)([NH3+])C#C[PH-] ([1,5] hydrogen shift)

Start (Å)
C 1.78 -0.31 0.25
C 0.27 -0.58 0.16
C -0.28 -0.85 1.57
N 0.07 -1.70 -0.76
C -0.41 0.59 -0.40
C -0.97 1.57 -0.86
P -1.89 2.99 -1.36
H 1.98 0.53 0.91
H 2.17 -0.09 -0.74
H 2.28 -1.20 0.64
H -1.35 -1.06 1.52
H -0.13 0.00 2.22
H 0.22 -1.72 2.00
H 0.47 -2.54 -0.35
H -0.92 -1.87 -0.89
H -2.17 2.57 -2.67
H -0.79 3.78 -1.75

Saddle point (Å), 191 kJ/mol above the start
C 1.65 -0.23 0.34
C 0.14 -0.12 0.40
C -0.44 -1.01 1.49
N -0.42 -0.57 -0.93
C -0.28 1.31 0.57
C -0.76 2.01 -0.33
P -1.59 2.15 -1.85
H 2.07 0.16 1.27
H 2.05 0.37 -0.48
H 1.97 -1.27 0.22
H -1.53 -0.94 1.50
H -0.08 -0.67 2.45
H -0.14 -2.05 1.35
H 0.29 -1.00 -1.52
H -1.18 -1.22 -0.82
H -0.92 0.50 -1.58
H -0.50 2.67 -2.59

Product (Å), 159 kJ/mol from the start
C 1.63 -0.12 0.27
C 0.12 -0.13 0.41
C -0.35 -1.07 1.51
N -0.43 -0.73 -0.93
C -0.44 1.24 0.50
C -0.90 1.87 -0.49
P -1.65 2.52 -1.87
H 2.05 0.34 1.16
H 1.93 0.48 -0.59
H 2.03 -1.13 0.17
H -1.44 -1.07 1.57
H 0.03 -0.69 2.46
H 0.02 -2.08 1.36
H 0.10 -1.51 -1.28
H -1.40 -1.01 -0.79
H -0.47 0.06 -1.60
H -0.48 3.13 -2.39

Changing bonds at start, saddle and product (Å; atoms numbered as listed): P7-H16 1.41, 1.80, 2.74; N4-H16 5.19, 1.35, 1.04


C=CCCC(=O)C(S)C=C → CC1CC=C(S)C(=O)CC1

Start (Å)
C -1.84 2.28 -0.23
C -0.57 2.11 -0.61
C -0.15 1.25 -1.76
C 0.57 -0.02 -1.30
C -0.40 -0.90 -0.54
O -1.31 -1.44 -1.11
C -0.16 -1.02 0.97
S -1.53 -1.85 1.82
C 1.13 -1.74 1.22
C 2.18 -1.19 1.83
H -2.65 1.81 -0.76
H -2.09 2.89 0.63
H 0.22 2.59 -0.05
H -1.02 0.96 -2.35
H 0.52 1.81 -2.42
H 0.93 -0.58 -2.16
H 1.43 0.24 -0.67
H -0.08 -0.00 1.35
H -2.18 -2.15 0.68
H 1.17 -2.78 0.90
H 2.15 -0.17 2.17
H 3.09 -1.75 2.00

Saddle point (Å), 186 kJ/mol above the start
C -1.13 1.34 0.65
C 0.06 1.73 0.02
C 0.25 1.28 -1.39
C 0.39 -0.28 -1.61
C -0.61 -1.12 -0.86
O -1.59 -1.56 -1.44
C -0.42 -1.33 0.60
S -1.52 -2.49 1.35
C 0.74 -1.00 1.38
C 1.78 -0.18 1.10
H -2.02 1.28 0.02
H -1.32 1.73 1.65
H 0.82 2.28 0.53
H -0.63 1.57 -1.97
H 1.12 1.75 -1.85
H 0.20 -0.46 -2.67
H 1.40 -0.60 -1.38
H -0.98 0.11 0.79
H -2.30 -2.58 0.26
H 0.67 -1.35 2.40
H 2.05 0.17 0.12
H 2.47 0.06 1.89

Product (Å), -98 kJ/mol from the start
C -0.97 1.61 0.83
C 0.39 1.38 0.17
C 0.24 1.03 -1.32
C 0.36 -0.46 -1.66
C -0.61 -1.34 -0.92
O -1.59 -1.80 -1.47
C -0.30 -1.68 0.50
S -1.12 -3.09 1.16
C 0.53 -0.94 1.28
C 1.23 0.34 0.93
H -1.48 2.45 0.36
H -0.85 1.84 1.89
H 0.94 2.32 0.23
H -0.72 1.41 -1.69
H 1.02 1.55 -1.89
H 0.16 -0.60 -2.72
H 1.37 -0.80 -1.45
H -1.61 0.73 0.75
H -1.94 -3.21 0.12
H 0.65 -1.28 2.30
H 2.15 0.13 0.36
H 1.56 0.79 1.87

Changing bonds at start, saddle and product (Å; atoms numbered as listed): C7-H18 1.09, 1.55, 2.76; C1-H18 3.28, 1.25, 1.09; C2-C10 4.94, 2.79, 1.54